Isomers, calculated energies in kcal/mol (gas phase, no zero-point energy; best shapes found; ±0.5 kcal/mol)

CCCCB=S < CCC(C)B=S < CC/C=C/BS < C=C(BS)CC < C/C=C/CBS < CCC1CB1S
0, 1, 16, 18, 21, 33

---

CO/C(=N/CO)NCl < CO/N=C(\Cl)NCO < CON/C(Cl)=N/CO
0, 5, 14

---

NC(Cl)=C1CNC1 < NC(Cl)C12CN1C2 < [NH-]C(Cl)=C1C[NH2+]C1
0, 12, 36

---

NC1(C(Cl)(Cl)Br)C=CC1 < ClC(Cl)(Br)C1=[NH+][CH-]CC1 ≈ Cl[C@H]1CC[C@]12N[C@]2(Cl)Br < ClC(Cl)(Br)[C@]12CC[C@H]1N2 < CCC1(C(Cl)(Cl)Br)C=N1
0, 5, 5, 10, 13